Calculated relative energies of isomers, kcal/mol (gas phase, no zero-point energy; best shapes found)

C=C=C[Si]1(S)CO1 < S[Si]12C=C1COC2 < [SH2+][Si]1=C[C-]=COC1
0.0, 43.8 ± 0.5, 75.9 ± 0.5

CC=C=CCC=O < C#C/C(C)=C/CO < C#C[C@@H](C)[C@@H]1CO1
0.0, 10.6 ± 0.3, 23.5 ± 0.3

C#CC1(SC)CCOCC1 < C#CC(C=O)(CC)CSC < C#CC1(CSC)CCOC1 < C=C1[C@@H]2OCC[C@]12CSC < C#CC(C=C)(CO)CSC
0.0, 4.0 ± 0.7, 5.9 ± 0.7, 8.9 ± 0.7, 14.9 ± 0.7

C[C@@H]1S[C@@]1(C)C=O < C/C(S)=C(\C)C=O < CC(=S)C(C)C=O < C=C(C=O)C(C)S < C=CC(C)(S)C=O < C/C=[S+]\C(C)=C\[O-] < C[C-]1[S+]2C(O)C12C
0.0, 1.4 ± 0.5, 3.9 ± 0.5, 5.9 ± 0.5, 9.3 ± 0.5, 34.4 ± 0.5, 63.6 ± 0.5

N/C(=N\O)NC(F)OO < N[C@@]1(NO)N[C@H](F)OO1 < N/C(=N/O)NC(F)OO < N=C(NO)NC(F)OO
0.0, 1.6 ± 0.6, 3.1 ± 0.6, 6.9 ± 0.6

CC1=C(S)OC(C(C)C)S1 < C=CC(=S)OC(S)C(C)C < C=C=C(S)OC(S)C(C)C
0.0, 6.2 ± 0.7, 38.3 ± 0.7